Computed reactions and their energies (gas phase, electronic energies; reactants and products apart; ±2 kJ/mol)

Reactions of CBC.N=C=NCBr

| product | reaction energy (kJ/mol) | kind |
|---|---|---|
| CB(C)C(Br)N=C=N.[H][H] | -10 |  |
| CBCC(=N)NCBr | -109 | addition |
| C[BH-](C)[N+]#C/N=C\Br.[H][H] | +86 |  |